Dissociation, calculated reaction energy and barrier (gas phase, no zero-point energy; products in contact; closed-shell steps only)

reaction energy, barrier in kcal/mol
- C#CC#COC1CCNN1 → C#CC#C[O-].C1=[NH+]NCC1: +7 ± 1, 8 ± 1
- NC(N)(O)OC(=O)C(O)Cl → NC(=[NH2+])O.O=C([O-])C(O)Cl: -4 ± 1, 6 ± 1
- CO[C@@H]1S[C@@H](F)[C@@H](C)C[C@@H]1N → C[C@H]1C[C@H](N)C=[S+][C@H]1F.C[O-]: +85 ± 2, 86 ± 2
- N=C([O-])C[N+](=O)[O-] → C=[N+]([O-])[O-].N=C=O: +27 ± 1, 28 ± 1